Computed activation energies (gas phase, no zero-point energy; relative to separate molecules; closed-shell steps only)

Reactant: C1CC1.N=CC(=O)F
Product: F.N=CC(=O)C1CC1
Barrier: 248 ± 2 kJ/mol

Reactant: C1CC1.N=CC(=O)F
Product: N=CC(=O)CCCF
Barrier: 264 ± 3 kJ/mol

Reactant: C1CC1.N=CC(=O)F
Product: N=CC1(F)CCCO1
Barrier: 283 ± 3 kJ/mol

Reactant: C=CO.COC(=O)/C=C/C1CO1
Product: COC(=O)[C@H](/C=C1/CO1)[C@@H](C)O
Barrier: 176 ± 2 kJ/mol

Reactant: C=C1SCCC1(C)F
Product: C=C1CCSC1=C.F
Barrier: 234 ± 2 kJ/mol

Reactant: C=C1SCCC1(C)F
Product: C=C1SCC=C1C.F
Barrier: 240 ± 2 kJ/mol

Reactant: C=C1SCCC1(C)F
Product: C=CC(C)(F)C(=C)S
Barrier: 319 ± 9 kJ/mol

Reactant: C=C1SCCC1(C)F
Product: C=CC(C)(F)C(C)=S
Barrier: 339 ± 2 kJ/mol